Calculated relative energies of isomers, kcal/mol (electronic energies, gas phase; best shapes found; from a machine-learned potential, ±0.9 kcal/mol)

C/N=C(\CC(C)=O)c1ccncc1 < C/N=C(\CCC=O)c1ccncc1 < C/N=C(\C=C\CO)c1ccncc1 < C/N=C(\CC1CO1)c1ccncc1 < C/N=C1\C[C@H]2O[C@H]2[C@@H]2C=C1CC=N2
0, 7, 17, 28, 70

C/N=C(\C)CCl < CN/C(C)=C/Cl < CN1CC1(C)Cl
0, 3, 16